Calculated reactions, lowest barriers found (gas phase, no zero-point energy; reactants and products apart; from a machine-learned potential, ±0.5 kcal/mol)

BO.CC(Cl)CO
- CC(Cl)COBO.[H][H]: ΔE = -27.4 kcal/mol, activation energy 23.3 kcal/mol
- C=CCO.[OH2+][BH2-]Cl: ΔE = 21.4 kcal/mol, activation energy 40.1 kcal/mol
- CC(Cl)(BO)CO.[H][H]: ΔE = 3.2 kcal/mol, activation energy 44.0 kcal/mol
- CC(C)Cl.OBO: ΔE = -51.8 kcal/mol, activation energy 60.7 kcal/mol


BO.CC(C)Cl
- CC(C)(Cl)BO.[H][H]: ΔE = 1.6 kcal/mol, activation energy 43.8 kcal/mol
- CC(Cl)CBO.[H][H]: ΔE = 2.9 kcal/mol, activation energy 45.1 kcal/mol
- BOC(C)C.Cl: ΔE = 3.7 kcal/mol, activation energy 52.3 kcal/mol
- CC(C)(Cl)[BH2-][OH2+]: ΔE = 14.6 kcal/mol, activation energy 53.9 kcal/mol